Easiest reactions found, calculated (gas phase, no zero-point energy; products apart; from a machine-learned potential, ±0.6 kcal/mol)

Start: CCC(N)=C(N)N
1. CC/C(N)=C(\[NH-])[NH3+]; Ea = 54.1 kcal/mol; reaction energy 39.1 kcal/mol
2. CC/C(N)=C(/[NH-])[NH3+]; Ea = 56.6 kcal/mol; reaction energy 47.7 kcal/mol


Start: CC/C(C)=C(Cl)/C(S)=N\C
1. CC/C(C)=C(\Cl)C(=S)NC; Ea = 26.2 kcal/mol; reaction energy -13.0 kcal/mol


Start: CCN(C)C1C=NCCO1
1. C1=COCC=N1.CCNC; Ea = 49.2 kcal/mol; reaction energy 20.2 kcal/mol
2. C=C.CNC1C=NCCO1; Ea = 72.1 kcal/mol; reaction energy 21.5 kcal/mol
3. C=C/N=C\C(O)N(C)CC; Ea = 76.6 kcal/mol; reaction energy 12.3 kcal/mol


Start: CCCC(CN)C(C)=O
1. C=N.CCC/C=C(/C)O; Ea = 45.6 kcal/mol; reaction energy 32.9 kcal/mol
2. C.CCCC1CNC1=O; Ea = 89.2 kcal/mol; reaction energy 9.5 kcal/mol
3. C=C=O.CCCCCN; Ea = 92.4 kcal/mol; reaction energy 29.7 kcal/mol
4. C=N.CCCCC(C)=O; Ea = 108.0 kcal/mol; reaction energy 22.4 kcal/mol